Calculated relative energies of isomers, kJ/mol (electronic energies, gas phase; best shapes found; machine-learned potential, ±2 kJ/mol)

isomer,energy
NO[C@]1(S)CO[C@H](F)O1,0
NOC(=S)COC(O)F,7
NO/C(S)=C\OC(O)F,66

isomer,energy
SC1=CCCCB1,0
S=C1BCCCC1,18
CC1CCBC1=S,36
S[C@]12BCC[C@H]1C2,55
CC1CC=[BH-]C1=[SH+],84
[BH2-]1CCC2CC2=[S+]1,177

isomer,energy
C[C@H]1C(=N)CC[C@H]1F,0
CCC(=N)/C(C)=C\F,71
C/C=C(N)/C(C)=C\F,82
CCC1=NC1(C)CF,156

isomer,energy
C/C=C\[SiH]1CSCC(=O)O1,0
C/C=C1\OC(=O)CSC[SiH2]1,171
CCC(=O)[SiH2]CSC=C=O,259
C=CC(=O)[SiH2]CSCC=O,266
C=C(O)O/C(=C\C)[SiH2]C=S,338